Loss of acetylene, calculated barrier and reaction energy (gas phase, no zero-point energy; products apart; closed-shell steps only; ±0.03 eV)

(barrier, reaction energy; eV)
C=C[C@H](F)/C=N\[C@H](C)OC>>C#C.COC(C)N/C=C\F  3.43  1.67
C#C[C@H](N)[C@H](C)O>>C#C.C[C@@H]1O[C@@H]1N  2.99  1.55
C=CC(N)(F)/C(=C/Cl)N=C>>C#C.C=N/C(CCl)=C(\N)F  3.39  1.51
C=CO/C(=N\C)C(C)N(C)C>>C#C.CNC(=O)C(C)N(C)C  2.97  0.60
C=CC([SiH3])N=C>>C#C.C/N=C/[SiH3]  3.02  1.69